Isomers, calculated energies in kJ/mol (gas phase, no zero-point energy; best shapes found; machine-learned potential, ±2 kJ/mol)

CC(C)C(Cl)CC#N  0
CC1(C)N[C]CC1Cl  154
CC(C)C1(Cl)CC1=N  167
CC(C)[C@@H](Cl)[C@H]1C=N1  185

---

CC1CBN(C)C1  0
BN(C)CC(=C)C  97
BN(C)[C@@H]1C[C@H]1C  132

---

N#CN1BNC(CN)=C1Br  0
N#C/N=C/C(=C\N)NBBr  14
BNC(=C/N)/C(Br)=N/C#N  139
BN/C(C=N)=C(\Br)NC#N  178

---

C=C(Cl)C=C=O  0
C=C=CC(=O)Cl  13
C#C/C=C(\O)Cl  79
C=C=C=C(O)Cl  135

---

CN=C=C(O)/C=N\O  0
CN(O)C#C/C=N\O  179
CN(O)C#C/C=[NH+]\[O-]  221

---

CC(=O)CC(Cl)CC(C)=O  0
CC(=O)CC(CCl)C(C)=O  2
CC1=C[C@@H](Cl)C[C@@](C)(O)O1  5
CC(=O)CC(Cl)/C=C(\C)O  49
C=C(O)CC(Cl)CC(C)=O  52